Loss of hydrogen fluoride, calculated (gas phase, no zero-point energy; reactants and products apart; closed-shell steps only)

(barrier, reaction energy; kJ/mol)
CC(=S)[C@](S)(Br)[C@H](C)F → C=CC(S)(Br)C(C)=S.F: 256 ± 3, +67 ± 3
CCC(O)(F)CF → CC/C(O)=C\F.F: 249 ± 2, +102 ± 2
CC(NO)C(=O)F → CC(=C=O)NO.F: 281 ± 2, +151 ± 2
C/C(CCF)=C(\F)CON → C=C/C(C)=C(/F)CON.F: 260 ± 3, +39 ± 3
C/C=C\C(O)=C(/O)F → C/C=C\C(O)=C=O.F: 220 ± 2, +67 ± 2
C/C(C[SiH2]O)=N/CF → C=N/C(C)=C\[SiH2]O.F: 181 ± 2, +61 ± 2
F[C@H]1C[C@H]1CP → F.PCC1C=C1: 333 ± 2, +151 ± 2
C=C1CONC(C)(F)C1 → C=C1CON=C(C)C1.F: 156 ± 3, +24 ± 3
CC(C)N1NN1F.NC1(Cl)NS1 → CC(C)N1N=N1.F.NC1(Cl)NS1: 57 ± 4, -133 ± 4
C[C@H]1C[C@]1(F)CCS → CC1C=C1CCS.F: 322 ± 2, +154 ± 2